Loss of ammonia, calculated (gas phase, no zero-point energy; products apart; closed-shell steps only; ±0.7 kcal/mol)

(barrier, reaction energy; kcal/mol)
- N=C(CN)N(N)NSC[SiH3] → N.N=C(CN)/N=N/SC[SiH3]: 53.8, -5.7
- CCC(N)C(F)F → C/C=C\C(F)F.N: 77.0, 18.3
- CCC(S)(CON)SC → CCC(S)(C=O)SC.N: 71.7, -35.6
- N[C@@H]1C/C(=N\S)[C@@](N)(O)CN1 → N.NC1C/C(=N\S)C(=O)CN1: 46.8, 17.8
- CO[C@@](N)(O)[C@H](C)O → COC(=O)C(C)O.N: 39.3, -2.5
- C/C(=C\ON)C(C)C(N)N → CC(=C\N)/C(C)=C/ON.N: 74.8, 9.5